Easiest reactions found, calculated (gas phase, electronic energies; reactants and products apart; closed-shell steps only)

**ClC1=C2CC2N1.O=C1CC=C1S**

| product | barrier (kcal/mol) | reaction energy (kcal/mol) |
|---|---|---|
| O=C1C[C@H]([C@@]23C[C@@H]2N[C@@H]3Cl)C1=S | 5.0 ± 0.9 | -72.2 ± 0.8 |

---

**CC/C=C(/N)S.CC1=CNN1N**

| product | barrier (kcal/mol) | reaction energy (kcal/mol) |
|---|---|---|
| C/C=C\[C@](N)(S)[C@H]1NN(N)[C@@H]1C | 44.8 ± 2.2 | -18.7 ± 0.8 |

---

**C=N/C(C)=C\NC(C)C**

| product | barrier (kcal/mol) | reaction energy (kcal/mol) |
|---|---|---|
| C/N=C(C)\C=N\C(C)C | 29.0 ± 0.7 | -6.0 ± 0.6 |
| C/C(C=N)=N/CC(C)C | 61.7 ± 0.6 | -8.2 ± 0.6 |

---

**CC(C)=C1CC(P)CN=N1**

| product | barrier (kcal/mol) | reaction energy (kcal/mol) |
|---|---|---|
| CC(C)=C1CC2CNN1P2 | 40.3 ± 2.1 | -4.9 ± 0.7 |

---

**N=CCC(F)F.NCCCON**

| product | barrier (kcal/mol) | reaction energy (kcal/mol) |
|---|---|---|
| NOCCCNC(N)CC(F)F | 41.7 ± 0.8 | -15.8 ± 0.8 |
| CC(F)F.N=CNCCCON | 65.4 ± 0.8 | -9.8 ± 0.8 |

---

**COCCC=C=C(C)C**

| product | barrier (kcal/mol) | reaction energy (kcal/mol) |
|---|---|---|
| C#CC(C)C.C=COC | 57.2 ± 0.4 | 23.0 ± 0.4 |
| C=CC=C=C(C)C.CO | 68.8 ± 0.4 | 13.0 ± 0.4 |
| C=CC(C)=C(C)C.C=O | 83.5 ± 0.4 | -3.6 ± 0.4 |
| C.CC(C)=C=CCC=O | 89.6 ± 2.0 | -1.0 ± 0.4 |
| C=O.CCC=C=C(C)C | 91.8 ± 2.0 | 8.5 ± 0.4 |

---

**C=CSC(N)=C(C)C**

| product | barrier (kcal/mol) | reaction energy (kcal/mol) |
|---|---|---|
| C=C(C)[C@]1(N)S[C@@H]1C | 40.5 ± 0.6 | -3.2 ± 0.6 |
| C#C.CC(C)C(N)=S | 52.9 ± 0.6 | 21.3 ± 0.6 |
| C=CC(C)(C)C(N)=S | 57.6 ± 2.1 | -17.4 ± 0.6 |

---

**CC(=S)C1NS1.[OH+]=C1[BH-]2CC21P**

| product | barrier (kcal/mol) | reaction energy (kcal/mol) |
|---|---|---|
| CC(=S)C1NS1.[O+]#CC1(P)[BH2-]C1 | 47.6 ± 0.9 | -0.8 ± 0.8 |

---

**C=CO/C=N\C.C[C@@H]1O[C@H](O)O1**

| product | barrier (kcal/mol) | reaction energy (kcal/mol) |
|---|---|---|
| C/N=C\OCCO[C@@H]1O[C@H](C)O1 | 63.1 ± 0.8 | -12.9 ± 0.8 |

---

**CN(S)PC#N.N#C[C@H]1O[C@H]1Br**

| product | barrier (kcal/mol) | reaction energy (kcal/mol) |
|---|---|---|
| CN(S)P=C=NC(=N)[C@H]1O[C@H]1Br | 35.2 ± 0.8 | 12.2 ± 0.8 |
| CN(S)P(C#N)/N=C/[C@H]1O[C@H]1Br | 61.6 ± 0.8 | -20.9 ± 0.8 |

---

**CC1=C(Br)CO1**

| product | barrier (kcal/mol) | reaction energy (kcal/mol) |
|---|---|---|
| C=C(Br)C(C)=O | 28.2 ± 0.4 | -26.2 ± 0.4 |
| CC1=[O+][CH-]C1Br | 69.5 ± 0.4 | 47.9 ± 2.0 |
| C/C(Br)=C1/CO1 | 74.5 ± 0.4 | 8.3 ± 0.4 |
| C=C=C(Br)CO | 80.4 ± 0.5 | 2.8 ± 0.4 |
| C=O.CC#CBr | 81.0 ± 0.4 | 27.0 ± 0.4 |

---

**CC1N=C=C(C(=O)Cl)C1=O**

| product | barrier (kcal/mol) | reaction energy (kcal/mol) |
|---|---|---|
| CC1O/C1=C(/C#N)C(=O)Cl | 1.8 ± 0.7 | -26.1 ± 0.7 |